Easiest reactions found, calculated (electronic energies, gas phase; relative to the pair in contact; products in contact; ±0.5 kcal/mol)

reaction, barrier, reaction energy (kcal/mol)
CC(=O)N=[N+]=[N-].[BH4-]>>[BH3-]N(N=N)C(C)=O  13.7  -41.2
CC(=O)N=[N+]=[N-].[BH4-]>>N#N.[BH3-]NC(C)=O  27.6  -100.0